Computed barriers and reaction energies (gas phase, electronic energies; reactants and products apart; ±0.03 eV)

CC(Cl)[C:1]1=[CH:2]NO1.ClN1O[CH:4]=C1[CH3:3]>>C[C@@H](Cl)[C@:1]1([C@H:4]2ON(Cl)C2=[CH2:3])ON[CH2:2]1
broken C3–H5; formed C1–C4, C2–H5
reaction energy -1.24 eV; barrier 1.63 eV

---

C[C@@:1]1(N)[O:2][C@:3]1(C)[O:4]C(N)=[O:5]>>C[C:1](N)([C:3](C)=[O:2])[O:5]C(N)=[O:4]
broken C1–O2, C3–O4; formed C1–O5
reaction energy -0.79 eV; barrier 0.54 eV

C[C@@:1]1([NH2:2])[O:3][C@:4]1(C)[O:5]C(N)=[O:6]>>C[C:1](=[NH:2])[C:4](C)=[O:3].NC(=[O:5])[OH:6]
broken C1–O3, N2–H7, C4–O5; formed O6–H7
reaction energy -0.27 eV; barrier 0.62 eV

C[C@]1(O[C:2](=O)[NH2:3])O[C@@]1(C)[NH2:1]>>C[C@]12O[C@@]1(C)[NH:1][C:2](=O)O2.[NH3:3]
broken N1–H4, C2–N3; formed N1–C2, N3–H4
reaction energy +0.25 eV; barrier 2.31 eV

C[C@]1(OC([NH2:1])=[O:2])O[C@@]1(C)N>>C[C@]1(OC(=[NH:1])[OH:2])O[C@@]1(C)N
broken N1–H3; formed O2–H3
reaction energy +0.91 eV; barrier 2.37 eV

C[C@]1([O:1][C:2](=O)[NH2:3])O[C@@]1(C)N>>C[C@]1([OH:1])O[C@@]1(C)N.O=[C:2]=[NH:3]
broken O1–C2, N3–H4; formed O1–H4
reaction energy +0.83 eV; barrier 2.44 eV

C[C@@]1(N)[O:1][C@@:2]1(OC(N)=O)[CH3:3]>>CC(N)([OH:1])[C:2](OC(N)=O)=[CH2:3]
broken O1–C2, C3–H4; formed O1–H4
reaction energy -0.11 eV; barrier 2.74 eV

---

C=[C:1]=N/N=C(/C/C=C/[SiH3])[CH3:2]>>C=[CH:1]/N=N\C(C/C=C/[SiH3])=[CH2:2]
broken C2–H3; formed C1–H3
reaction energy +0.39 eV; barrier 1.95 eV

C=C=N/[N:1]=[C:2](\C)C/[CH:3]=C/[SiH3]>>C=C=N[NH:1][C:2]1(C)C/[C:3]1=C\[SiH3]
broken C3–H4; formed N1–H4, C2–C3
reaction energy +1.15 eV; barrier 3.14 eV

---

CC[C@H]([C@@](C)(CCBr)[CH:2]=[S:3])[SH:1]>>CC[C@@H]1[C@@](C)(CCBr)[C@H:2]([SH:3])[S:1]1
broken S1–H4; formed S1–C2, S3–H4
reaction energy -0.29 eV; barrier 1.80 eV

CC[C@@H:1]([SH:2])[C@:3](C)(C=[S:4])CCBr>>C/[C:3](=C\[SH:4])CCBr.CC[CH:1]=[S:2]
broken C1–C3, S2–H5; formed S4–H5
reaction energy +0.78 eV; barrier 1.83 eV

CC[C@@H](S)[C@:1](CCBr)([CH3:2])[CH:3]=S>>CCC(S)[C:1](CCBr)=[CH2:2].S=[CH2:3]
broken C1–C3, C2–H4; formed C3–H4
reaction energy +1.14 eV; barrier 3.00 eV

CC[C@@H:1]([SH:2])[C@:3](C)(C=S)CCBr>>CC[CH2:1][S:2][C:3](C)(C=S)CCBr
broken C1–C3, S2–H4; formed C1–H4, S2–C3
reaction energy -0.12 eV; barrier 3.17 eV

---

CC([CH3:1])=[N:2][SiH3].CP1=NC=[NH+][C:3]=1[O-:4]>>CC(=[CH2:1])[N:2]([SiH3])[C:3]1([OH:4])NC=NP1C
broken C1–H5; formed N2–C3, H5–O4
reaction energy +0.31 eV; barrier 1.38 eV

---

OC([SiH2][CH2:2]C#[CH:1])[N:3]=[CH2:4]>>OC1[SiH2][CH:2]=C=[CH:1][CH2:4][NH:3]1
broken C2–H5; formed C1–C4, N3–H5
reaction energy -0.27 eV; barrier 1.87 eV

C#CC[SiH2][CH:1]([OH:2])[N:3]=C>>C#CC[SiH2][CH:1]=[O:2].C=[NH:3]
broken C1–N3, O2–H4; formed N3–H4
reaction energy +0.94 eV; barrier 2.11 eV

C=NC([SiH2]C[C:2]#[CH:1])[OH:3]>>C=NC1[SiH2]C[C:2](=[CH2:1])[O:3]1
broken O3–H4; formed C1–H4, C2–O3
reaction energy -0.94 eV; barrier 2.58 eV

C#CC[SiH2:1][CH:2](N=C)[OH:3]>>C#CC/[SiH:1]=[CH:2]/N=C.[OH2:3]
broken Si1–H4, C2–O3; formed O3–H4
reaction energy +1.37 eV; barrier 3.04 eV